Loss of formic acid, calculated barrier and reaction energy (electronic energies, gas phase; products apart; closed-shell steps only; from a machine-learned potential, ±0.6 kcal/mol)

(barrier, reaction energy; kcal/mol)
C=C1C=CC1(C)OC(O)O | C=C1C=CC1(C)O.O=CO | 39.0 | +2.9
C=C(F)C(C)(SC)C(O)O | C=C(F)C(C)SC.O=CO | 77.5 | +0.7
C/C=C(/Cl)C(O)O | C/C=C/Cl.O=CO | 74.0 | +0.4
C=C(F)C(C)(SC)C(O)O | CS/C(C)=C(/C)F.O=CO | 38.8 | -1.3
C[C@H]1SC[C@H]1OC=O | CC1C=CS1.O=CO | 57.6 | +19.3